Calculated reactions, lowest barriers found (electronic energies, gas phase; reactants and products apart; closed-shell steps only)

product, barrier, reaction energy (kcal/mol)

Start: CC(N)C(=O)N(O)O
CC(N)C(O)(O)N=O	23.7 ± 0.6	-19.1 ± 0.6
CC(N)C(=O)N=O.O	44.8 ± 0.6	-1.4 ± 2.1  (loss of water)
C[C@H]1N[C@@]1([O-])[NH+](O)O	57.5 ± 0.6	+41.1 ± 0.6
C=CC(=O)N(O)O.N	67.8 ± 0.6	+15.7 ± 0.6  (loss of ammonia)
C/C(N)=C(\O)N(O)O	76.3 ± 0.6	+15.6 ± 0.6  ([1,3] hydrogen shift)

Start: C=C1[C@H]2C[C@]1(Br)O[C@]2(N)F
C=C1[C@H]2C[C@]1(Br)OC2=N.F	36.1 ± 0.7	+12.7 ± 0.7  (loss of hydrogen fluoride)
C=C1[C@H](C(=N)F)C[C@@]1(O)Br	36.9 ± 0.8	-7.0 ± 0.7
NCC1=C(Br)CC1C(=O)F	51.4 ± 0.7	-15.4 ± 0.7
N[C@]1(F)OCC2=C(Br)C[C@H]21	60.0 ± 2.1	+0.9 ± 0.7  ([1,3] shift of a group)
C=C1C(Br)=C[C@H]1[C@](N)(O)F	60.1 ± 2.1	-4.4 ± 0.7
C=C(N)C1(Br)CC=C(F)O1	72.2 ± 0.7	-9.5 ± 0.7

Start: C=C=NCOCS
C=C=NCO.C=S	43.7 ± 0.5	+19.5 ± 0.5
C=C1NCOCS1	44.8 ± 0.5	-20.8 ± 0.5
C=CN=C.O=CS	44.9 ± 0.5	-3.4 ± 0.5
C=O.N#CCCS	73.0 ± 2.1	-17.4 ± 0.5  (loss of formaldehyde)
CC1=NCOC1S	73.8 ± 0.6	-34.0 ± 0.5

Start: CC1N=C(F)C=C(S)O1
C/C=N/C(F)=C\C(=O)S	13.1 ± 0.6	+5.0 ± 0.6  (ring opening)
CC1N=C(F)C=C([S-])[OH+]1	39.9 ± 0.6	+31.5 ± 0.6  ([1,3] hydrogen shift)
CC1=NC(F)=CC(S)O1	51.8 ± 0.6	+0.6 ± 0.6  ([1,5] hydrogen shift)
CC1=N[C@]2(F)C[C@]2(S)O1	57.7 ± 0.7	+14.3 ± 0.6
CC1(S)C=C(F)N=CO1	72.8 ± 0.6	+4.0 ± 0.7  ([1,5] shift of a group)

Start: CNC1[O+]=CC[SiH-]1
CN/C=[SiH]/CC=O	1.0 ± 0.5	-26.0 ± 0.5  (ring opening)
CNC1OCC=[SiH]1	24.9 ± 0.5	-12.1 ± 0.5  ([1,2] hydrogen shift)
CNC/[O+]=C\C=[SiH-]	38.7 ± 0.5	-9.1 ± 0.5

Start: CCC(C)(C)OCCl
C=C(C)CC.C=O.Cl	51.5 ± 0.6	+31.9 ± 0.6
C=C(C)CC.OCCl	58.5 ± 0.6	+17.2 ± 0.6
CC=C(C)C.OCCl	60.1 ± 0.6	+16.2 ± 0.6
C.C=C(CC)OCCl	96.3 ± 2.1	+21.1 ± 0.6  (loss of methane)
C.C/C=C(\C)OCCl	118.1 ± 0.6	+21.4 ± 0.6  (loss of methane)

Start: N=C(C1=[BH-][NH2+]1)/C(S)=N/CCl
N=C(/C([S-])=N/CCl)C1B[NH2+]1	19.2 ± 0.7	+13.4 ± 0.7  ([1,4] hydrogen shift)
C=NC(=S)C(=N)C1=[BH-][NH2+]1.Cl	21.7 ± 0.8	+19.9 ± 0.7  (loss of hydrogen chloride)

Start: FC(Cl)CCl
Cl.F/C=C\Cl	65.4 ± 0.3	+21.5 ± 0.3  (loss of hydrogen chloride)
Cl.F/C=C/Cl	65.8 ± 0.3	+22.4 ± 0.3  (loss of hydrogen chloride)
FCC(Cl)Cl	68.9 ± 0.3	+4.1 ± 0.3
Cl/C=C\Cl.F	69.6 ± 0.3	+15.1 ± 0.3  (loss of hydrogen fluoride)
Cl/C=C/Cl.F	69.9 ± 0.3	+15.8 ± 0.3  (loss of hydrogen fluoride)
C=C(F)Cl.Cl	75.2 ± 0.3	+19.4 ± 0.3  (loss of hydrogen chloride)
CC(F)(Cl)Cl	83.9 ± 0.4	-1.5 ± 0.3

Start: BrC1=C=CCCCO1
O=C(Br)C1=CCCC1	45.0 ± 2.1	-57.9 ± 0.6  ([1,3] shift of a group)
C=CC/C=C/C(=O)Br	46.4 ± 0.6	-37.9 ± 0.6
O=CCCCC#CBr	47.2 ± 0.6	-8.4 ± 0.6

Start: C#CC(OOC)C(=C)Cl
C#CC(O)C(=C)Cl.C=O	42.3 ± 2.1	-45.5 ± 0.6  (loss of formaldehyde)

Start: C/C(N)=C\CS.FC(CS)CS
C=C(N)C(CS)C(CS)CS.F	71.8 ± 0.9	-6.4 ± 0.8

Start: CCC(=O)/C(O)=C(/N)P
CC/C(O)=C(\O)C(N)=P	21.6 ± 0.6	+10.4 ± 0.6  ([1,5] hydrogen shift)
CC/C([O-])=C(/O)C([NH3+])=P	49.0 ± 0.6	+32.3 ± 0.7  ([1,3] hydrogen shift)